Calculated reaction energies (gas phase, no zero-point energy; relative to separate molecules; products apart, ions in contact; closed-shell steps only; from a machine-learned potential, ±0.6 kcal/mol)

CON(CN)C(C)Cl

| product | reaction energy (kcal/mol) | kind |
|---|---|---|
| C=CN(CN)OC.Cl | 19.3 | loss of hydrogen chloride |
| C/C=N\OC.NCCl | 8.7 |  |
| CC(Cl)/N=C/N.CO | -27.1 | loss of methanol |
| CC(Cl)/N=C\N.CO | -27.4 | loss of methanol |
| CO[C@H](N)N[C@@H](C)Cl | -40.0 |  |
| C=O.CC(Cl)NCN | -17.7 | loss of formaldehyde |

CC[C@H]1C[C@H]1S.CPC(N)=C=S

| product | reaction energy (kcal/mol) | kind |
|---|---|---|
| CC[C@H]1C[C@H]1S[C@H]1S[C@@]1(N)PC | -26.7 |  |

C[C@H]1[C@@H](Br)C[C@H]1N

| product | reaction energy (kcal/mol) | kind |
|---|---|---|
| C=CC(C)C=[NH2+].[Br-] | 7.9 | loss of bromide |
| CCC(Br)CC=N | -6.8 |  |
| C[C@H](Br)[C@H](C)C=N | -8.5 |  |

NCC(=O)OP

| product | reaction energy (kcal/mol) | kind |
|---|---|---|
| NCC1(O)OP1 | 25.4 |  |
| NCC=O.O=P | 34.6 |  |
| OC1(OP)CN1 | 34.8 |  |
| N/C=C(/O)OP | 26.6 | [1,3] hydrogen shift |
| NCP.O=C=O | -1.2 | loss of carbon dioxide |